Lowest calculated barriers found (gas phase, no zero-point energy; products apart; ±0.6 kcal/mol)

product, barrier, reaction energy (kcal/mol)

**CCN/C(F)=C(\O)CC**
C=C.CCC(O)C(=N)F	50.5	+12.3
CCN=C=C(O)CC.F	58.8	+26.0
CC=C=C(F)NCC.O	90.5	+31.2
CC.CCNC(F)=C=O	98.5	+33.6